Calculated reactions, lowest barriers found (gas phase, electronic energies; reactants and products apart; from a machine-learned potential)

CN(C)C1CO1.CNC
1. CN(C)CC(O)N(C)C; barrier 43.6 ± 0.7 kcal/mol   ΔE = -35.2 ± 0.6 kcal/mol

---

CNC.FCC1CO1
1. CN(C)CC(O)CF; barrier 42.2 ± 0.6 kcal/mol   ΔE = -36.5 ± 0.6 kcal/mol
2. C=NC.OCCCF; barrier 59.8 ± 0.6 kcal/mol   ΔE = -18.4 ± 0.6 kcal/mol
3. C=[NH+][CH2-].CC(O)CF; barrier 61.3 ± 0.6 kcal/mol   ΔE = 9.4 ± 0.6 kcal/mol
4. CNCOCCCF; barrier 67.2 ± 2.1 kcal/mol   ΔE = -31.9 ± 0.6 kcal/mol

---

CC(=O)NC1CO1.CNC
1. CN(C)[C@](C)(O)N[C@H]1CO1; barrier 35.0 ± 0.7 kcal/mol   ΔE = 0.4 ± 0.7 kcal/mol

---

CNC.Fc1ccc(C2CO2)cc1
1. C[NH+](C)CC([O-])c1ccc(F)cc1; barrier 46.4 ± 0.9 kcal/mol   ΔE = 7.1 ± 0.9 kcal/mol
2. CN(C)[C@@]1(F)C=C[C@H]([C@H]2CO2)C=C1; barrier 49.8 ± 0.9 kcal/mol   ΔE = 11.4 ± 0.9 kcal/mol
3. CN(C)[C@H]1C=C([C@@H]2CO2)C=C[C@@H]1F; barrier 67.1 ± 0.9 kcal/mol   ΔE = 15.8 ± 0.9 kcal/mol
4. CNC[C@@]1([C@H]2CO2)C=C[C@H](F)C=C1; barrier 67.4 ± 1.1 kcal/mol   ΔE = 11.3 ± 0.9 kcal/mol
5. CN(C)[C@]1([C@@H]2CO2)C=CC(F)=CC1; barrier 69.7 ± 0.9 kcal/mol   ΔE = 17.3 ± 0.9 kcal/mol

---

CC(=O)C1CO1.CNC
1. CN(C)[C@](C)(O)[C@H]1CO1; barrier 25.1 ± 0.7 kcal/mol   ΔE = -10.0 ± 0.6 kcal/mol
2. CN(C)[C@](C)(O)[C@@H]1CO1; barrier 31.4 ± 0.6 kcal/mol   ΔE = -10.0 ± 0.6 kcal/mol
3. C.CN(C)C(=O)C1CO1; barrier 62.7 ± 0.7 kcal/mol   ΔE = -14.8 ± 0.6 kcal/mol
4. CNC[C@](C)(O)[C@@H]1CO1; barrier 77.8 ± 0.6 kcal/mol   ΔE = -15.0 ± 0.6 kcal/mol

---

CNC.O=C(O)C1CO1
1. CN(C)C(O)(O)C1CO1; barrier 28.5 ± 0.6 kcal/mol   ΔE = -3.0 ± 0.6 kcal/mol
2. CN(C)C(=O)C1CO1.O; barrier 31.6 ± 0.6 kcal/mol   ΔE = -5.9 ± 0.6 kcal/mol
3. CNC.OC(O)=C1CO1; barrier 45.9 ± 0.6 kcal/mol   ΔE = 39.9 ± 0.6 kcal/mol

---

CNC.Nc1ccc(C2CO2)cc1
1. CN(C)CC(O)c1ccc(N)cc1; barrier 44.8 ± 0.9 kcal/mol   ΔE = -34.5 ± 0.9 kcal/mol
2. CN(C)[C@H]1C=C([C@@H]2CO2)C=C[C@@H]1N; barrier 69.1 ± 0.9 kcal/mol   ΔE = 19.6 ± 0.9 kcal/mol
3. CN(C)[C@]1([C@H]2CO2)C=CC(N)=CC1; barrier 72.0 ± 0.9 kcal/mol   ΔE = 18.1 ± 0.9 kcal/mol

---

CBC.CN(C)C1CO1
1. CB(C)OC(C)N(C)C; barrier 31.5 ± 0.7 kcal/mol   ΔE = -79.5 ± 0.6 kcal/mol